Calculated reaction energies (electronic energies, gas phase; reactants and products apart; closed-shell steps only; machine-learned potential)

# CCC(C)(SC)/C(F)=N/C
  C=S.CC/C(C)=C(\F)NC   ΔE = 1.64 ± 0.03 eV


# C=C(C)C(O)=S.OCCC(F)S
  C[C@H](CS[C@@H](F)CCO)C(O)=S   ΔE = -0.84 ± 0.04 eV  (addition)
  CC(C)(OCCC(F)S)C(O)=S   ΔE = -0.64 ± 0.04 eV  (addition)
  C[C@H](C[C@@](F)(S)CCO)C(O)=S   ΔE = -0.95 ± 0.04 eV  (addition)


# CC(=O)Cc1cccc([O-])c1
  CC(=O)Cc1[c-]c(O)ccc1   ΔE = 1.52 ± 0.02 eV  ([1,3] hydrogen shift)
  CC(=O)Cc1cc[c-]c(O)c1   ΔE = 1.67 ± 0.02 eV  ([1,3] hydrogen shift)
  CC(=O)Cc1[c-]ccc(O)c1   ΔE = 2.07 ± 0.02 eV  ([1,5] hydrogen shift)


# CCc1cccc([O-])c1
  CCc1[c-]c(O)ccc1   ΔE = 1.57 ± 0.02 eV  ([1,3] hydrogen shift)
  CCc1cc[c-]c(O)c1   ΔE = 1.66 ± 0.02 eV  ([1,3] hydrogen shift)
  [CH2-]Cc1cccc(O)c1   ΔE = 2.53 ± 0.02 eV  (hydrogen shift)


# C=C/C(CCO)=C(\C)F
  C=C(F)/C(=C\C)CCO   ΔE = 0.17 ± 0.03 eV  ([1,5] hydrogen shift)
  CC1(F)CC=C1CCO   ΔE = 0.31 ± 0.03 eV  (ring closure (ring of 4))
  C=CC(=C)C(C)F.C=O   ΔE = 0.93 ± 0.03 eV  (loss of formaldehyde)
  CC(F)=C1CCOCC1   ΔE = -0.44 ± 0.03 eV
  C=CC(C=C)=C(C)F.O   ΔE = 0.49 ± 0.03 eV  (loss of water)
  C/C=C1\CCOC1(C)F   ΔE = -0.80 ± 0.03 eV
  OCCC1=CCCC1F   ΔE = -0.58 ± 0.03 eV


# C=CC(CC)C(C)(C)Br
  Br.C=CC(CC)C(=C)C   ΔE = 0.97 ± 0.03 eV  (loss of hydrogen bromide)
  C/C=C/C(C)(C)Br.C=C   ΔE = 1.03 ± 0.03 eV  (loss of ethylene)
  C/C=C/CC.C=C(C)Br   ΔE = 1.06 ± 0.03 eV


# CC(N)COP.C[SiH2]/C=N/P
  C[SiH2]CN(P)POCC(C)N   ΔE = -1.54 ± 0.03 eV  (addition)
  C[SiH2][C@H](NP)N[C@@H](C)COP   ΔE = -0.59 ± 0.03 eV  (addition)


# NCC(=O)SN=O
  NCC(=O)ON=S   ΔE = 0.11 ± 0.02 eV  ([1,3] shift of a group)
  NC=C=O.ON=S   ΔE = 1.64 ± 0.02 eV
  N/C=C([O-])/[S+]=N\O   ΔE = 1.51 ± 0.09 eV  ([1,5] hydrogen shift)
  NC=C=O.O=NS   ΔE = 1.49 ± 0.02 eV
  O=NSC1(O)CN1   ΔE = 1.10 ± 0.02 eV


# C#C[C@]1(O[C@@H](C)F)CN1
  C#CC1=NC1.CC(O)F   ΔE = 0.95 ± 0.03 eV


# FCC/N=N/CNS
  FCC/N=[NH+]/CN[S-]   ΔE = 1.05 ± 0.09 eV  ([1,4] hydrogen shift)
  FCC[N-]N/C=[NH+]/S   ΔE = 0.60 ± 0.02 eV  ([1,2] hydrogen shift)
  FCC[N-]NCN=[SH+]   ΔE = 1.75 ± 0.09 eV  ([1,3] hydrogen shift)
  FCCN/N=C/NS   ΔE = -0.24 ± 0.02 eV  ([1,3] hydrogen shift)
  FC/C=N\NCNS   ΔE = -0.09 ± 0.02 eV  ([1,3] hydrogen shift)


# C/C=C1\CPN(O)C1
  C/C=C1\CP[NH+]([O-])C1   ΔE = 0.82 ± 0.02 eV  ([1,2] hydrogen shift)
  C/C=C1/CN=PC1.O   ΔE = -1.11 ± 0.03 eV  (loss of water)
  C/C=C1/C=NPC1.O   ΔE = -1.39 ± 0.02 eV  (loss of water)


# C=CSC(=N)O.O=C1NC1CF
  C=CSC(N)=O.OC1=NC1CF   ΔE = -0.31 ± 0.04 eV